Calculated reactions (gas phase, electronic energies; from a machine-learned potential)

CC([NH2:1])[C:2]([Si](C)(C)C)=[S:3] → C[C@H]1[NH:1][C@@:2]1([Si](C)(C)C)[SH:3] (rearrangement): broken N1-H4; formed N1-C2, S3-H4; barrier 175 ± 3 kJ/mol

C[Si](C)(C)C([CH:1](C)N)=[S:2] → C[Si](C)(C)/C(=[C:1](/C)N)[SH:2] ([1,3] hydrogen shift): broken C1-H3; formed S2-H3; barrier 238 ± 3 kJ/mol

C[Si](C)(C)[C:3](=S)[CH:2](N)[CH3:1] → C[Si](C)(C)[CH:3]=S.N[CH:2]=[CH2:1] (fragmentation): broken C1-H4, C2-C3; formed C3-H4; barrier 248 ± 3 kJ/mol

CC(N)[C:1](=S)[Si:2](C)(C)[CH3:3] → CC(N)[CH:1]=S.C[Si:2](C)=[CH2:3] (fragmentation): broken C1-Si2, C3-H4; formed C1-H4; barrier 383 ± 9 kJ/mol


O=C1C(Br)=CC(O[BH2-:3][CH3:2])=[NH+:1]1 → O=C1C(Br)=CC(O[BH2:3])=[N:1]1.[CH4:2] (loss of methane): broken N1-H4, C2-B3; formed H4-C2; barrier 131 ± 3 kJ/mol

O=C1[NH+]=[C:1](O[BH2-:3][CH3:2])C=C1Br → O=C1N[C:1](O[BH2:3])([CH3:2])C=C1Br ([1,3] shift of a group): broken C2-B3; formed C1-C2; barrier 145 ± 3 kJ/mol

C[BH2-]OC1=[NH+:2]C(=[O:1])C(Br)=C1 → C[BH2-]/[O+]=C1/C=C(Br)C([OH:1])=[N:2]1 ([1,3] hydrogen shift): broken N2-H3; formed O1-H3; barrier 266 ± 3 kJ/mol